Calculated reactions, lowest barriers found (gas phase, electronic energies; relative to separate molecules; products apart, ions in contact; closed-shell steps only)

Start: CP(N1NO1)C(C)(O)NO

| product | barrier (kcal/mol) | reaction energy (kcal/mol) | kind |
|---|---|---|---|
| CP([N+](=N)[O-])C(C)(O)NO | 27.4 ± 2.1 | -50.1 ± 0.7 | ring opening |
| CC(=O)NO.CPN1NO1 | 53.2 ± 0.7 | 5.5 ± 0.7 |  |
| C/C(=N/O)P(C)N1NO1.O | 61.7 ± 0.7 | 3.5 ± 0.7 | loss of water |
| C/C(O)=P(\C)=[N+]1\NO1.[NH-]O | 69.2 ± 2.1 | 64.5 ± 2.1 | dissociation |

---

Start: C=NCC(C)CN(P)OC

| product | barrier (kcal/mol) | reaction energy (kcal/mol) | kind |
|---|---|---|---|
| C=O.CC1CNCN(P)C1 | 39.6 ± 0.7 | -35.0 ± 0.7 | loss of formaldehyde |
| C=NCC(C)CN=P.CO | 46.2 ± 0.7 | -14.9 ± 0.7 | loss of methanol |
| C=NCC(C)CN=[PH2]OC | 49.9 ± 2.1 | -41.3 ± 0.7 | [1,2] shift of a group |
| C/C=C\N(P)OC.C=NC | 61.2 ± 0.8 | 25.0 ± 0.7 |  |
| C=CCN(P)OC.C=NC | 66.1 ± 0.7 | 27.3 ± 0.7 |  |
| C=NCC(C)N(P)COC | 86.0 ± 0.9 | -30.3 ± 0.7 |  |

---

Start: CCBCN.FC1=NOCS1

| product | barrier (kcal/mol) | reaction energy (kcal/mol) | kind |
|---|---|---|---|
| CCBCN/C(F)=N\OCS | 26.5 ± 0.8 | -14.4 ± 0.8 |  |

---

Start: CC1=C(C=O)CC1C

| product | barrier (kcal/mol) | reaction energy (kcal/mol) | kind |
|---|---|---|---|
| C=C(C=O)/C(C)=C/C | 34.9 ± 0.3 | -4.6 ± 0.3 | ring opening |
| C=C1/C(=C\O)CC1C | 36.9 ± 0.3 | 10.1 ± 0.3 | [1,5] hydrogen shift |
| C[C@]12C[C@H]1C/C2=C/O | 74.7 ± 0.4 | 20.4 ± 0.3 |  |

---

Start: CN1C[C@H]1[C@@](N)(O)N(O)F

| product | barrier (kcal/mol) | reaction energy (kcal/mol) | kind |
|---|---|---|---|
| CN1C[C@H]1[C@@]([NH3+])([O-])N(O)F | 35.4 ± 0.7 | 18.0 ± 0.7 | [1,3] hydrogen shift |
| CN1C[C@H]1[C@@](N)(O)N=O.F | 39.6 ± 0.7 | -14.2 ± 0.7 | loss of hydrogen fluoride |
| CN1CC1C(N)=O.ONF | 45.4 ± 0.7 | 3.0 ± 0.7 |  |
| C=[N+](C)[CH-]C(N)(O)N(O)F | 51.2 ± 0.7 | 24.4 ± 0.7 | ring opening |
| CN1CC1C(=N)N(O)F.O | 62.2 ± 0.7 | 16.8 ± 0.7 | loss of water |

---

Start: C=C(Cl)/C=C/C.CC(Br)SC=S

| product | barrier (kcal/mol) | reaction energy (kcal/mol) | kind |
|---|---|---|---|
| C[C@H]1C=C(Cl)CS[C@@H]1S[C@H](C)Br | 16.1 ± 0.8 | -31.6 ± 0.8 | [4+2] cycloaddition |
| C=C[C@H](C(=C)Cl)[C@@H](S)S[C@H](C)Br | 28.5 ± 0.8 | -10.1 ± 0.8 | addition |
| C/C(Cl)=C\[C@H](C)[C@@](C)(Br)SC=S | 48.6 ± 2.2 | -19.7 ± 0.8 | addition |

---

Start: N[C@H]1C[C@@H]2OCOC2=CO1

| product | barrier (kcal/mol) | reaction energy (kcal/mol) | kind |
|---|---|---|---|
| C=CN.O=CC1=COCO1 | 44.7 ± 0.7 | 27.6 ± 0.7 | retro-[4+2] cycloaddition |
| N[C@@H]1C[C@@H]2OCO[C@]12C=O | 46.4 ± 0.7 | 6.6 ± 0.7 | [1,3] shift of a group |
| N[C@H]1C[C@@H]2OC[C@H](O1)C2=O | 57.1 ± 2.1 | -10.3 ± 0.7 | [1,3] shift of a group |
| N[C@]12C[C@@H]3OCO[C@@]31CO2 | 75.9 ± 0.7 | 19.2 ± 0.7 |  |
| N/C=C/[C@@H]1OCO[C@@H]1C=O | 91.4 ± 0.7 | 5.0 ± 0.7 |  |

---

Start: N/C(=C/P)CF

| product | barrier (kcal/mol) | reaction energy (kcal/mol) | kind |
|---|---|---|---|
| C=C(N)C=P.F | 59.2 ± 0.4 | 8.7 ± 0.4 | loss of hydrogen fluoride |
| N=C(CF)CP | 62.6 ± 0.4 | -0.3 ± 0.4 | [1,3] hydrogen shift |

---

Start: CC(O)C([SiH3])=C=C=C=O

| product | barrier (kcal/mol) | reaction energy (kcal/mol) | kind |
|---|---|---|---|
| CC=O.O=C=CC#C[SiH3] | 36.3 ± 0.6 | 6.3 ± 0.6 | loss of acetaldehyde |
| CC(O)C(=[SiH2])C#CC=O | 47.8 ± 0.7 | 15.7 ± 0.7 | [1,5] hydrogen shift |
| CC=O.O=C=C=C=C[SiH3] | 54.9 ± 0.7 | 14.5 ± 0.6 | loss of acetaldehyde |
| C/C=C(\[SiH3])C#CC(=O)O | 55.8 ± 0.6 | -20.9 ± 0.6 | [1,5] shift of a group |
| CC(O)C1=C(C=C=O)[SiH2]1 | 55.8 ± 0.7 | -4.8 ± 0.7 |  |
| C/C(O)=C(/[SiH3])C#CC=O | 56.0 ± 0.7 | -9.3 ± 0.7 | [1,5] hydrogen shift |
| C[C@H]1OC(=C=C=O)[C@H]1[SiH3] | 79.0 ± 0.6 | -4.7 ± 0.7 |  |
| C[C@H]1OC(=O)C#C[C@H]1[SiH3] | 79.6 ± 0.7 | 13.6 ± 0.7 |  |
| C.O=C=C=C=C([SiH3])C=O | 88.1 ± 0.7 | 6.9 ± 0.6 | loss of methane |

---

Start: CC1(O)CN1O.NC(C=O)C=S

| product | barrier (kcal/mol) | reaction energy (kcal/mol) | kind |
|---|---|---|---|
| C[C@]1(O[C@H](S)[C@H](N)C=O)CN1O | 25.3 ± 0.8 | -15.4 ± 0.8 | addition |
| C[C@]1(O[C@@H](O)[C@@H](N)C=S)CN1O | 33.8 ± 0.8 | -13.5 ± 0.8 | addition |

---

Start: CC(CN)O/C(O)=N/O

| product | barrier (kcal/mol) | reaction energy (kcal/mol) | kind |
|---|---|---|---|
| C/C=C\N.O=C(O)NO | 42.5 ± 0.7 | 2.6 ± 0.7 |  |
| C=CCN.O=C(O)NO | 43.6 ± 0.7 | 9.1 ± 0.7 |  |
| CC(O)CN.O=C=NO | 50.5 ± 0.6 | 21.6 ± 0.6 |  |
| CC(O)CN/C(O)=N/O | 54.0 ± 0.6 | -5.7 ± 0.6 |  |

---

Start: CC(=S)PCS.N=C(O)S

| product | barrier (kcal/mol) | reaction energy (kcal/mol) | kind |
|---|---|---|---|
| CC(S)(NC(=O)S)PCS | 8.1 ± 0.7 | -24.5 ± 0.7 | addition |
| CC([S-])(/[NH+]=C(\O)S)PCS | 13.9 ± 0.7 | 6.7 ± 0.7 | addition |
| C=C([S-])[PH2+]CS.NC(=O)S | 23.0 ± 0.7 | 7.7 ± 0.7 |  |